Isomers by computed energy, kcal/mol (electronic energies, gas phase; best shapes found)

| isomer | energy |
|---|---|
| C/C(=N\S)C(S)(CCl)CCN | 0.0 |
| C/C(=[NH+]\[S-])C(S)(CCl)CCN | 4.8 ± 0.8 |
| C[C@@]1(NS)S[C@]1(CCl)CCN | 5.5 ± 0.8 |

---

| isomer | energy |
|---|---|
| CC(C)(C)C(=O)O | 0.0 |
| COC(=O)C(C)C | 11.5 ± 0.3 |
| COC(O)=C(C)C | 39.6 ± 0.3 |

---

| isomer | energy |
|---|---|
| CC(=O)C(=O)N(N)C(C)=O | 0.0 |
| CC(=O)N(N)C(=O)CC=O | 2.9 ± 0.7 |
| CC(=O)N(N)C(=O)C1CO1 | 26.8 ± 0.7 |
| C=C([O-])/[N+](N)=C1/OC1CO | 85.4 ± 0.7 |

---

| isomer | energy |
|---|---|
| N#C[C@@H]1[C@@H]2CC(=O)C(=O)[C@H]12 | 0.0 |
| C=CC1=C(O)C(=O)C1C#N | 11.3 ± 0.7 |
| C=C[C@@H]1C(=O)C(=O)[C@@H]1C#N | 17.3 ± 0.7 |
| O=C1C=C=NC/C=C/C1=O | 47.0 ± 0.7 |

---

| isomer | energy |
|---|---|
| C/C(=[NH+]\[O-])C1=CCCC1=N | 0.0 |
| C/C(=[NH+]/[O-])C1=CCCC1=N | 5.3 ± 0.7 |
| CC(N=O)C1=CCCC1=N | 15.7 ± 0.7 |
| CC(N=O)C1=C(N)CC=C1 | 17.6 ± 0.7 |
| C/C=C1/C(=N)CCC1N=O | 18.6 ± 0.7 |
| CC/C=C(\C#N)C(C)N=O | 20.0 ± 0.7 |

---

| isomer | energy |
|---|---|
| C=CC[C@]1(OC)C[C@@H]([O-])CO1 | 0.0 |
| C=CC[C@@]([O-])(C[C@@H]1CO1)OC | 9.5 ± 0.5 |
| C=CCC(O)(/C=C\C[O-])OC | 16.1 ± 0.5 |
| C=CC[C@]1(OC)C[C@@H](C[O-])O1 | 17.6 ± 0.5 |
| [CH2-]/C=C\[C@@](O)(C[C@@H]1CO1)OC | 27.9 ± 0.5 |
| C=CCC1(OC)C[CH-]OCO1 | 40.7 ± 0.5 |

---

| isomer | energy |
|---|---|
| COC(C)(CC(=O)[O-])OC | 0.0 |
| CO/C([O-])=C/C(C)(O)OC | 8.5 ± 0.4 |
| COC(=O)CC(C)([O-])OC | 11.6 ± 0.4 |
| CO/C([O-])=C\C(C)(O)OC | 14.1 ± 0.4 |
| [CH2-]C(O)(CC(=O)OC)OC | 48.3 ± 0.4 |

---

| isomer | energy |
|---|---|
| N=C(Br)CC(N)Cl | 0.0 |
| CC(Cl)(Br)NC=N | 5.1 ± 0.5 |
| N=CCC(N)(Cl)Br | 8.7 ± 0.5 |
| N[C@@H]1C[C@](Cl)(Br)N1 | 15.4 ± 0.5 |

---

| isomer | energy |
|---|---|
| CN/C(O)=N/N=C(\F)NN | 0.0 |
| C/N=C(\O)N/N=C(\F)NN | 9.2 ± 0.7 |
| C[NH2+]/C([O-])=N/N=C(\F)NN | 20.8 ± 0.7 |

---

| isomer | energy |
|---|---|
| CC1(F)CC=CC1=N | 0.0 |
| CC(F)C/C=C\C#N | 1.8 ± 0.6 |
| CC1(F)C=CC=C1N | 5.8 ± 0.6 |
| C=C/C=C1/NC1(C)F | 43.0 ± 0.6 |